Isomers by computed energy, eV (gas phase, no zero-point energy; best shapes found; ±0.02 eV)

| isomer | energy |
|---|---|
| N=C[C@]12CC[C@H](CNC1=O)S2 | 0.00 |
| N=CC1(S)CCC=CNC1=O | 0.70 |
| N[C@H]1S[C@]12CCC=CN=C2O | 1.13 |
| O[C@]12N=C[C@@]1(S)CCC=CN2 | 1.88 |

| isomer | energy |
|---|---|
| O=C/C=C\c1ccccc1 | 0.00 |
| O=C1C=CC2=CCC=CC12 | 0.32 |
| O=C1CC=C2C=CC=CC12 | 0.34 |
| C1=COC2C=CC=CC2=C1 | 0.88 |
| C1=C[C@H]2OC=C[C@H]3C(=C1)[C@@H]23 | 2.72 |